Loss of ethylene, calculated (electronic energies, gas phase; products apart, ions in contact; closed-shell steps only)

(reaction energy, barrier; kJ/mol)
C=CC1CCC(=O)N1>>C=C.O=C1CCC=N1  129 ± 2  426 ± 2
C=CC([O-])OO>>C=C.O=CO[O-]  -5 ± 1  131 ± 1
CCC(=O)C#CC#N>>C=C.N#CC#CC=O  146 ± 2  371 ± 3
CC/C(=C/O)C(C)(C)CC>>C=C.CCC(CO)=C(C)C  107 ± 2  265 ± 2
C=C=C(Br)C(C)(O)CC>>C=C.C=C/C(Br)=C(\C)O  30 ± 3  225 ± 3
CCNC=C=C=O>>C=C.N=CC=C=O  69 ± 2  234 ± 2
C=CC(C)(/N=C(/C)S)OC>>C=C.CO/C(C)=N\C(C)=S  45 ± 3  197 ± 3
CC[C@]1(F)C(O)=C(C)C[C@@H]1S>>C=C.C[C@H]1C[C@H](S)C(F)=C1O  142 ± 3  284 ± 3
CCC(=O)C#CC#N>>C=C.N#CC=C=C=O  139 ± 2  232 ± 2
CCC(Cl)(C=C=O)OP(C)N>>C=C.CP(N)O/C(Cl)=C\C=O  116 ± 3  285 ± 3
CC#CSC/C=C/C(C)CC>>C=C.CC#CSCC/C=C/C  111 ± 3  257 ± 3
C=C([SiH3])N(C)CC>>C/N=C(/C)[SiH3].C=C  91 ± 2  242 ± 2